Lowest calculated barriers found (gas phase, no zero-point energy; products apart; closed-shell steps only)

product, barrier, reaction energy (kJ/mol)

C/C=C(/[C@H](C)O)[C@@](N)(F)C=O
C/C=C1/[C@H](C)O[C@@H](O)[C@]1(N)F	148 ± 3	-41 ± 3
C/C=C(\C(=N)C=O)C(C)O.F	196 ± 3	43 ± 3  (loss of hydrogen fluoride)
C/C=C\C(N)(F)C=O.CC=O	380 ± 3	65 ± 3  (loss of acetaldehyde)
C/N=C(/C)C(S)=C=COC
C=N/C(C)=C(S)\C=C\OC	111 ± 3	-65 ± 3  ([1,5] hydrogen shift)
C#CC(=S)/C(C)=N\C.CO	195 ± 3	82 ± 3  (loss of methanol)
C/C=N/C.COC=C=C=S	309 ± 9	57 ± 3
C=CC(C=C=CN)CC
C/C=C/C=C=CN.C=C	249 ± 3	87 ± 3  (loss of ethylene)
C=CC1(CC)C=C1CN	298 ± 9	77 ± 3